Calculated reactions, lowest barriers found (electronic energies, gas phase; relative to separate molecules; products in contact; closed-shell steps only; from a machine-learned potential)

{
  "reactant": "C#CCCC(=[NH2+])OCOC",
  "reactions_ev": [
    {
      "product": "C#CCCC=[NH2+].C=O.C=O",
      "reaction_energy": 1.38,
      "barrier": 2.92,
      "error": 0.03
    },
    {
      "product": "C#CCCC(=O)[NH2+]C.C=O",
      "reaction_energy": 0.58,
      "barrier": 3.5,
      "error": 0.03,
      "type": "loss of formaldehyde"
    },
    {
      "product": "COCO.[NH2+]=C1C=C=CC1",
      "reaction_energy": 2.48,
      "barrier": 4.44,
      "error": 0.09
    },
    {
      "product": "C#CCC.C=[O+]C.N=C=O",
      "reaction_energy": 1.91,
      "barrier": 4.59,
      "error": 0.03
    }
  ]
}

---

{
  "reactant": "CBC1=CCN1.CC(C)C(O)Br",
  "reactions_ev": [
    {
      "product": "C[BH-](Br)C1=[NH+]CC1C(O)C(C)C",
      "reaction_energy": -2.17,
      "barrier": 0.56,
      "error": 0.04
    }
  ]
}

---

{
  "reactant": "CC1(O)C=C1Cl.S=CC1=CC1",
  "reactions_ev": [
    {
      "product": "CC1(OC2(C=S)CC2)C=C1Cl",
      "reaction_energy": -1.79,
      "barrier": 2.14,
      "error": 0.03,
      "type": "addition"
    }
  ]
}